Computed reactions, easiest found (gas phase, no zero-point energy; from a machine-learned potential, ±0.03 eV)

{
 "reactant": "CC(C)=C1CC(O)=C1N=O",
 "reactions_ev": [
  {
   "product": "CC(C)=C1CC(=O)/C1=N\\O",
   "barrier": 0.11,
   "reaction_energy": -0.83,
   "type": "[1,5] hydrogen shift"
  },
  {
   "product": "CC(C)C1=CC(=O)/C1=N\\O",
   "barrier": 3.0,
   "reaction_energy": -0.77
  },
  {
   "product": "CC(C)=C(C)C(=C=O)N=O",
   "barrier": 3.44,
   "reaction_energy": -0.38
  },
  {
   "product": "C=C(C)[C@]12C[C@]1(O)[C@@H]2N=O",
   "barrier": 3.46,
   "reaction_energy": 1.39
  }
 ]
}